Isomers by computed energy, kcal/mol (electronic energies, gas phase; best shapes found; from a machine-learned potential)

C=CC1(O)CCCC1=C  0.0
C=CC(O)(C=C)C(=C)C  16.1 ± 0.4
C=C[C@]1(O)[C@H]2CC[C@]21C  24.3 ± 0.4
C=C(C)[C@]1(O)[C@H]2CC[C@H]21  25.2 ± 0.4

NC(=S)COPC(=O)F  0.0
COP(C(=O)F)C(N)=S  0.0
NC1(S)COP1C(=O)F  16.2 ± 0.6
NC(=S)CO/P=C(/O)F  22.8 ± 0.6
NC1(S)COP1(F)=C=O  35.2 ± 0.6
[NH3+]C1([S-])COP1C(=O)F  36.5 ± 0.6
N=C(S)CO/P=C(/O)F  37.5 ± 0.6

COc1ccc(/C=N/CCN)cc1  0.0
COc1ccc([C@H]2N[C@@H]2CN)cc1  12.6 ± 0.9
COC1=CC/C(=C\C(=N)CN)C=C1  20.8 ± 0.9

N=C(CS)c1ccc(C(F)(F)F)cc1  0.0
FC(F)(F)c1ccc(C/N=C/S)cc1  5.5 ± 1.0
NC(C=S)c1ccc(C(F)(F)F)cc1  6.9 ± 1.0
FC(F)(F)c1ccc([C@H]2N[C@H]2S)cc1  17.8 ± 1.0
FC(F)(F)C1=CC/C(=C\NC=S)C=C1  18.6 ± 1.0
FC(F)(F)c1ccc([CH-]/[NH+]=C\S)cc1  29.2 ± 1.0